Computed reactions, easiest found (gas phase, no zero-point energy; reactants and products apart; from a machine-learned potential)

product, barrier, reaction energy (eV)

C#CC.C#N
C=C=CC=N	1.46 ± 0.02	-0.49 ± 0.02
C=C=CN=C	1.96 ± 0.02	-0.02 ± 0.02
[C-]#[N+]C(=C)C	2.87 ± 0.02	-0.91 ± 0.02

---

O=C1SN2C=C1O2
O=C1SC12C=NO2	0.13 ± 0.09	-3.11 ± 0.09
O=C1C=NSC1=O	0.23 ± 0.09	-5.86 ± 0.09

---

BO.C#C
C=CBO	0.76 ± 0.01	-2.19 ± 0.01
C#CBO.[H][H]	1.63 ± 0.01	-0.34 ± 0.01
C#C[BH2-][OH2+]	1.79 ± 0.01	+0.33 ± 0.01
BOC=C	2.45 ± 0.01	-1.28 ± 0.01
B/C=C/O	2.71 ± 0.01	-0.40 ± 0.01